Computed reactions, easiest found (gas phase, electronic energies; products apart; closed-shell steps only; machine-learned potential)

CO/C=C1\CCCC1Cl
* COC(Cl)C1=CCCC1, ΔE = -0.07 ± 0.03 eV   Ea = 1.54 ± 0.03 eV
* C=[O+][CH-][C@@H]1CCC[C@H]1Cl, ΔE = +2.14 ± 0.03 eV   Ea = 2.77 ± 0.03 eV
* C=CC/C(=C/Cl)COC, ΔE = +0.95 ± 0.03 eV   Ea = 3.68 ± 0.09 eV

CC(=N)/C=C/CN
* C/C(N)=C/C1CN1, ΔE = +0.56 ± 0.02 eV   Ea = 2.31 ± 0.02 eV
* CC(=N)CC1CN1, ΔE = +0.55 ± 0.02 eV   Ea = 3.01 ± 0.02 eV
* C=CCN.CC#N, ΔE = +0.42 ± 0.02 eV   Ea = 4.41 ± 0.02 eV
* C.N#C/C=C/CN, ΔE = +0.23 ± 0.02 eV   Ea = 4.44 ± 0.02 eV
* C=CC(C)=N.C=N, ΔE = +1.03 ± 0.02 eV   Ea = 4.69 ± 0.02 eV

C[C@@]1(Cl)[C@@H]2O[C@@]21Cl
* C/C(Cl)=C\C(=O)Cl, ΔE = -3.08 ± 0.02 eV   Ea = 0.66 ± 0.02 eV
* C/C(Cl)=C(/Cl)C=O, ΔE = -2.50 ± 0.02 eV   Ea = 0.91 ± 0.02 eV
* CC1=C(Cl)OC1Cl, ΔE = -1.58 ± 0.02 eV   Ea = 1.58 ± 0.02 eV

CC(C)COC#CN
* C=C(C)C.NC=C=O, ΔE = -0.59 ± 0.03 eV   Ea = 1.46 ± 0.03 eV
* CC(C)CO[C]C=N, ΔE = +0.89 ± 0.02 eV   Ea = 3.28 ± 0.03 eV

CC/C(C)=C/C#CNC
* C=C(C=C=CNC)CC, ΔE = -0.08 ± 0.03 eV   Ea = 1.93 ± 0.03 eV
* CC/C(C)=C/C1=CN1C, ΔE = +1.40 ± 0.03 eV   Ea = 3.05 ± 0.03 eV

CC1(F)CCN=C1C#N
* CC1=CCN=C1C#N.F, ΔE = +0.32 ± 0.03 eV   Ea = 2.52 ± 0.03 eV
* C=C1CCN=C1C#N.F, ΔE = +0.55 ± 0.03 eV   Ea = 2.55 ± 0.03 eV
* CC1=C(C#N)N=CC1.F, ΔE = +0.31 ± 0.03 eV   Ea = 2.70 ± 0.03 eV
* CC1(F)CC=[NH+][C-]1C#N, ΔE = +1.01 ± 0.03 eV   Ea = 2.91 ± 0.03 eV
* C=C(F)CCN=C=C=N, ΔE = +2.82 ± 0.03 eV   Ea = 3.31 ± 0.03 eV
* C=N[C@@]1(C#N)C[C@]1(C)F, ΔE = +1.24 ± 0.03 eV   Ea = 3.31 ± 0.09 eV
* C.N#CC1=C(F)CC=N1, ΔE = +1.04 ± 0.03 eV   Ea = 3.57 ± 0.03 eV
* FC12CCN=C1[C]NC2, ΔE = +1.92 ± 0.03 eV   Ea = 3.90 ± 0.03 eV
* CC1(F)CC=NC1=C=N, ΔE = +0.96 ± 0.03 eV   Ea = 4.48 ± 0.03 eV
* N=C1CC2(F)CCN=C12, ΔE = +1.55 ± 0.03 eV   Ea = 4.89 ± 0.03 eV